Calculated reactions, lowest barriers found (electronic energies, gas phase; relative to separate molecules; products apart, ions in contact; closed-shell steps only; machine-learned potential)

product, barrier, reaction energy (kcal/mol)

From CC(=C=S)CCl.CS/C=C\F
CS[C@H]1S/C(=C(/C)CCl)[C@H]1F	27.1 ± 0.8	-31.9 ± 0.8  ([2+2] cycloaddition)
C=C(CCl)C(=S)C(CF)SC	42.4 ± 0.8	-28.0 ± 0.8  (addition)

From C=CCPC.CN1NC1N
CPC[C@H](C)N[C@@H]1NN1C	57.4 ± 0.7	-18.3 ± 0.7  (addition)

From O=C1N2CCCC12O
O=C1CCCN=C1O	8.2 ± 0.6	-31.3 ± 0.6
OC1=NCCC1.[C-]#[O+]	27.6 ± 0.6	-27.1 ± 0.6  (retro-[2+1] cycloaddition)
O=C1CCCNC1=O	47.0 ± 0.6	-37.3 ± 0.6
O=C1CCCC(O)=N1	69.8 ± 2.1	-43.9 ± 0.6

From O=C(CC(F)F)C(=O)CC(F)(F)F
OC1(CC(F)F)O/C1=C/C(F)(F)F	53.5 ± 0.9	+33.7 ± 0.9
F.O=C(/C=C/F)C(=O)CC(F)(F)F	62.9 ± 0.9	+18.4 ± 0.9  (loss of hydrogen fluoride)
O=C(CC(F)F)/C(O)=C/C(F)(F)F	71.7 ± 0.9	+4.7 ± 0.9  ([1,3] hydrogen shift)
O=C(CC(F)(F)F)C(=O)C(F)CF	105.5 ± 0.9	+14.1 ± 0.9
O=C(CC(F)F)C(=O)C(F)(F)CF	111.4 ± 0.9	+22.1 ± 0.9

From CP1CCOC1.C[C@H]1SS[C@@H]1N
CP1C=[O+]CC1.C[C@@H]([S-])[C@@H](N)S	58.0 ± 2.2	+49.9 ± 2.2

From N[C@H]1CC(=O)[C@@H]1NO
N=CC/C(O)=C\NO	31.1 ± 0.6	+2.5 ± 0.6
C=C=O.N/C=C/NO	35.8 ± 0.6	+22.8 ± 0.6  (retro-[2+2] cycloaddition)
C=CN.O=C=CNO	36.6 ± 0.6	+29.4 ± 0.6  (retro-[2+2] cycloaddition)
N=C1C(=O)CC1N.O	55.5 ± 0.6	-24.4 ± 0.6  (loss of water)
N[C@H]1C[C@]1(C=O)NO	55.8 ± 0.6	+5.8 ± 0.6

From N/C=C1/C[SiH]1O
N=C[C@H]1C[Si@@H]1O	53.3 ± 0.4	-7.6 ± 0.4  ([1,3] hydrogen shift)
N=C[C@H]1C[Si@H]1O	55.1 ± 0.4	-11.3 ± 0.4  ([1,3] hydrogen shift)

From C=C1CCC2(ONC)NN12
C=C1CCC(ONC)=[NH+][N-]1	34.5 ± 0.7	+6.0 ± 0.7  (ring opening)